[1,3] hydrogen shift: 10 computed examples (electronic energies, gas phase; closed-shell steps only; ±0.6 kcal/mol)

(reaction energy, barrier; kcal/mol)
- O/C(F)=C1\CCCCO1 → O=C(F)C1CCCCO1: -24.6, 57.1
- NC1=CCCP1 → [NH3+]C1=CCC[P-]1: 49.1, 65.1
- CNC(=N)C(C)OC → C/N=C(/N)C(C)OC: 3.4, 49.1
- CC(=N)[C@H](C)[C@@H]1CO1 → C/C(N)=C(/C)C1CO1: 2.3, 69.2
- CC(=O)[C@](N)(S)[C@@]1(C)CN1 → CC(=O)[C@]([NH3+])([S-])[C@@]1(C)CN1: 8.9, 27.6
- N=C1NC(N)CO1 → NC1=NC(N)CO1: -2.9, 52.8
- N[C@H](S)[C@@H](O)CCNO → [NH3+][C@H]([S-])[C@@H](O)CCNO: 15.6, 37.5
- S=C1CCCSC1 → SC1=CCCSC1: 2.9, 61.5
- C#CCC(=O)C(C)C(C)C → C#C/C=C(/O)C(C)C(C)C: 6.6, 62.3
- C#CC1BCCC1=N → C#CC1=C(N)CCB1: -21.4, 57.7